Calculated relative energies of isomers, kcal/mol (electronic energies, gas phase; best shapes found; ±0.6 kcal/mol)

| isomer | energy |
|---|---|
| C/N=C/CC(F)(F)F | 0.0 |
| CN/C=C/C(F)(F)F | 1.5 |
| C/N=C/C(F)(F)CF | 16.2 |
| C/N=C/C(F)C(F)F | 17.2 |

| isomer | energy |
|---|---|
| C=C/C=C(C)\C(F)=C\C | 0.0 |
| C=C/C=C(C)\C(C)=C\F | 2.7 |
| C=C/C=C(/C)C(F)C=C | 6.1 |
| C#CCC(C)/C(C)=C/F | 20.2 |
| C=C=C[C@@]1(C)[C@H](C)[C@@H]1F | 27.7 |

| isomer | energy |
|---|---|
| C/N=C(/CS(C)=O)NC(C)=O | 0.0 |
| C[N-]/C(=C/[S+](C)O)NC(C)=O | 19.3 |
| [CH2-][S+](O)C/C(=N/C)NC(C)=O | 31.4 |

| isomer | energy |
|---|---|
| C/N=C1\CCC(OC(C)=O)C1 | 0.0 |
| CC(=O)O/C=C1\CCCN1C | 9.9 |
| C=C/C=C(/COC(C)=O)NC | 21.5 |
| C=CC/C(COC(C)=O)=N/C | 22.6 |
| C/N=C1/C=CCC(C)(O)OC1 | 25.6 |
| C=N[C@@]1(COC(C)=O)C[C@@H]1C | 28.2 |
| C=CCC1(NC)COC(=C)O1 | 38.1 |

| isomer | energy |
|---|---|
| C[C@@]1(N)OCC[C@]1(N)F | 0.0 |
| CC(=N)C(N)(F)CCO | 10.0 |
| CCOC(C)(N)C(=N)F | 16.3 |

| isomer | energy |
|---|---|
| CC(C)(F)C1=CSCO1 | 0.0 |
| CC1(C)OCSC=C1F | 2.9 |
| C=C(C)/C(F)=C\SCO | 15.8 |

| isomer | energy |
|---|---|
| C=CC(N)=C=COC | 0.0 |
| C/C=C(\N)C#COC | 8.2 |
| CCC(N)=C=C1CO1 | 13.6 |
| C=[O+]/[C-]=C/C(N)=C/C | 47.7 |

| isomer | energy |
|---|---|
| Cn1nccc1CC(F)(F)F | 0.0 |
| CN/C(=C\C#N)CC(F)(F)F | 4.2 |
| C/N=C(/CC#N)CC(F)(F)F | 7.7 |

| isomer | energy |
|---|---|
| CC(C)CC1=NCC(=O)SN1 | 0.0 |
| CC(C)/C=C1/NCC(=O)SN1 | 11.7 |
| CC(C)CC1=NC=C(O)SN1 | 17.2 |
| CC(C)C/C(=N/C=C=O)NS | 32.3 |

| isomer | energy |
|---|---|
| C=CC(N)(CCl)N=C | 0.0 |
| C=NN/C(=C\C)CCl | 11.9 |
| C=NN/C(=C/C)CCl | 12.1 |
| C=C/C(=C/Cl)NNC | 21.9 |
| C=CC1(CCl)NN1C | 27.4 |
| C=C[C-](CCl)[N+](C)=N | 29.8 |
| C=C[C-](CCl)/[NH+]=N/C | 30.0 |